Calculated reactions, lowest barriers found (gas phase, electronic energies; reactants and products apart; from a machine-learned potential, ±0.03 eV)

# CC(=O)O.C[Si](C)(Cl)CC=O

| product | barrier (eV) | reaction energy (eV) | kind |
|---|---|---|---|
| CC(=O)OC(O)C[Si](C)(C)Cl | 0.43 | -0.51 | addition |
| CC(O)(O)O/C=C/[Si](C)(C)Cl | 1.67 | 0.48 | addition |
| C.CC(=O)O[Si](C)(Cl)CC=O | 2.41 | -1.01 |  |
| CC(=O)O.C[Si](C)(C)Cl.[C-]#[O+] | 2.73 | -0.01 | loss of carbon monoxide |